Computed reactions, easiest found (electronic energies, gas phase; products apart)

**COCC#CCCC(C)=O**
  C=C=CCCC(C)=O.C=O   barrier 50.8 ± 0.4 kcal/mol, reaction energy 9.1 ± 0.4 kcal/mol  (loss of formaldehyde)
  C=C=C(COC)OC(=C)C   barrier 52.7 ± 0.4 kcal/mol, reaction energy 23.5 ± 0.4 kcal/mol  ([3,3] sigmatropic shift)
  COC/C=C1\CC1C(C)=O   barrier 81.2 ± 2.0 kcal/mol, reaction energy 4.1 ± 0.4 kcal/mol
  COCC1=CCC=C(C)O1   barrier 84.0 ± 0.4 kcal/mol, reaction energy -18.7 ± 0.4 kcal/mol
  C=C=O.CCC#CCOC   barrier 92.8 ± 0.4 kcal/mol, reaction energy 28.2 ± 0.4 kcal/mol  (loss of ketene)